Loss of ammonia, calculated reaction energy and barrier (gas phase, electronic energies; products apart; closed-shell steps only; from a machine-learned potential, ±2 kJ/mol)

(reaction energy, barrier; kJ/mol)
CCC/C(=C\C(=N)N)CC | CCC/C(=C\C#N)CC.N | 25 | 269
CC/C(CN)=C(\C)Br | C=C(Br)C(=C)CC.N | 60 | 316
CC(CP)C(N)N | CC(C=N)CP.N | 52 | 238
CC1(N)C=C(N)CCC1 | C=C1C=C(N)CCC1.N | 48 | 301
CCC(OC)C(N)=O | CCC(=C=O)OC.N | 206 | 339
CN(C=O)CC(N)=O | CN(C=O)C=C=O.N | 185 | 324
CN(C=O)CCN | C=CN(C)C=O.N | 43 | 283
CC(CP)C(N)N | C[C@@H]1CP[C@H]1N.N | 44 | 256
NC1(O)CSNCN1 | N.O=C1CSNCN1 | 1 | 181
CC1(N)C=C(N)CCC1 | CC1=CCCC(N)=C1.N | 51 | 304
NCCN(C=O)Cc1ccc(F)cc1 | C=CN(C=O)Cc1ccc(F)cc1.N | 51 | 296
CC(Cl)C(C)(N)N | CC(=N)C(C)Cl.N | 57 | 233